Isomers by computed energy, kJ/mol (electronic energies, gas phase; best shapes found; ±1.3 kJ/mol)

isomer,energy
O=C(O)C1N=CC=N1,0
N#CC/N=C/C(=O)O,30
N#C/C=N/C=C(O)O,78
O=C(O)/C=N/C1C=N1,179
N#CCN=C=C(O)O,204

isomer,energy
C=C1CCC=C1C=O,0
C=C/C=C(\C=C)C=O,67
C=C=C(C=O)/C=C/C,120
C#C/C(C=O)=C\CC,130
C#C/C(C=O)=C/CC,145
C=C=C(C=O)C1CC1,157